Calculated reactions, lowest barriers found (gas phase, electronic energies; reactants and products apart; closed-shell steps only)

reaction, barrier, reaction energy (kcal/mol)
C=P(C)(C)C.N#CCN>>CP(C)(C)(C)N=C=CN  16 ± 1  7 ± 1
C=P(C)(C)C.N#CCN>>CNCC#N.CP(C)C  47 ± 1  -20 ± 1
C=P(C)(C)C.N#CCN>>CP1(C)(/N=C/CN)CC1  74 ± 1  12 ± 1
C=P(C)(C)C.N#CCN>>CP(C)(C)(CN)CC#N  77 ± 2  -2 ± 1
C=P(C)(C)C.N#CCN>>CP(C)(C)(N)CCC#N  79 ± 1  -15 ± 1
C=P(C)(C)C.N#CCN>>C=P(C)(C)CC(=N)CN  94 ± 1  -10 ± 1
C[C@H]1[C@@H](F)CN1S>>CC1C=CN1S.F  69 ± 1  18 ± 1
C[C@H]1[C@@H](F)CN1S>>C[C@@H](F)[C@H]1CN1S  73 ± 2  6 ± 1
N#C/C([O-])=C/c1ccco1>>N#C/C=C(\[O-])c1ccco1  94 ± 1  -1 ± 1
N#C/C([O-])=C/c1ccco1>>N#CC([O-])=C=C1CC=CO1  102 ± 1  43 ± 1